Easiest reactions found, calculated (gas phase, no zero-point energy; reactants and products apart; closed-shell steps only; from a machine-learned potential, ±0.7 kcal/mol)

**C=CC/C=C\F.NC(=S)CBr**

| product | barrier (kcal/mol) | reaction energy (kcal/mol) | kind |
|---|---|---|---|
| CC(C/C=C\F)SC(=N)CBr | 29.2 | -14.8 | addition |
| C=C/C=C/[C@@H](F)S[C@@H](N)CBr | 33.5 | -8.9 | addition |
| C=CCC(CF)SC(=N)CBr | 36.4 | -11.8 | addition |
| C=CCCC(F)SC(=N)CBr | 45.0 | -10.2 | addition |
| C=CCC(CF)NC(=S)CBr | 67.9 | -17.7 | addition |

* * *

**N=C=COC(F)(Br)CCl**

| product | barrier (kcal/mol) | reaction energy (kcal/mol) | kind |
|---|---|---|---|
| Br.N=C=CO/C(F)=C/Cl | 40.5 | 24.7 | loss of hydrogen bromide |
| F/C(Br)=C/Cl.N=CC=O | 62.4 | 6.7 |  |
| N[C][C@@H]1O[C@](F)(Br)[C@@H]1Cl | 64.1 | 15.0 |  |
| F[C@@](Br)(CCl)O[C@H]1C=N1 | 65.1 | 6.4 |  |
| N=C=CBr.O=C(F)CCl | 66.3 | -7.1 |  |
| N=C=COCC(F)(Cl)Br | 73.0 | 9.8 |  |

* * *

**C=CCC(O)(NO)C(=O)S**

| product | barrier (kcal/mol) | reaction energy (kcal/mol) | kind |
|---|---|---|---|
| C=CC.O=C(S)C(=O)NO | 46.6 | 3.1 | loss of propene |
| C/C=C\C(O)(NO)C(=O)S | 47.5 | 1.7 |  |
| ONC1(O)CCCOC1=S | 56.0 | -3.1 |  |
| O=C1SCCCC1(O)NO | 56.6 | -18.6 |  |
| C=CC/C(=N\O)C(=O)S.O | 57.6 | 2.4 | loss of water |